Lowest calculated barriers found (electronic energies, gas phase; reactants and products apart; closed-shell steps only; machine-learned potential)

reactant: NCC1=CCC(ON)O1
product: NC[C@@]12CC[C@@H](ON1)O2
barrier: 59.1 ± 0.7 kcal/mol
reaction energy: -11.2 ± 0.6 kcal/mol

reactant: NCC1=CCC(ON)O1
product: NCC(=O)/C=C\CON
barrier: 71.1 ± 0.7 kcal/mol
reaction energy: 7.8 ± 0.6 kcal/mol

reactant: NCC1=CCC(ON)O1
product: C=C1C=CC(ON)O1.N
barrier: 75.7 ± 0.6 kcal/mol
reaction energy: 11.7 ± 0.6 kcal/mol

reactant: NCC1=CCC(ON)O1
product: NCC1=C[CH-]C(ON)[OH+]1
barrier: 86.5 ± 0.6 kcal/mol
reaction energy: 72.7 ± 0.7 kcal/mol

reactant: O=CC=C=CO.P[C@@H]1C[C@H]1Cl
product: OC=C=C[C@@H](O)P[C@@H]1C[C@H]1Cl
barrier: 40.4 ± 0.8 kcal/mol
reaction energy: -13.5 ± 0.8 kcal/mol

reactant: O=CC=C=CO.P[C@@H]1C[C@H]1Cl
product: O=C[C@H](/C=C/O)P[C@@H]1C[C@H]1Cl
barrier: 71.8 ± 0.8 kcal/mol
reaction energy: -39.3 ± 0.8 kcal/mol

reactant: FC#CC[C@@]1(Br)O[C@@H]1[SiH3]
product: O=C(CC#CF)C([SiH3])Br
barrier: 37.1 ± 0.7 kcal/mol
reaction energy: -25.1 ± 0.6 kcal/mol

reactant: FC#CC[C@@]1(Br)O[C@@H]1[SiH3]
product: C=C=C(F)C([SiH3])C(=O)Br
barrier: 41.5 ± 0.7 kcal/mol
reaction energy: -47.7 ± 0.6 kcal/mol

reactant: FC#CC[C@@]1(Br)O[C@@H]1[SiH3]
product: FC#CC/C(Br)=C\O[SiH3]
barrier: 49.7 ± 2.1 kcal/mol
reaction energy: -33.8 ± 0.6 kcal/mol

reactant: FC#CC[C@@]1(Br)O[C@@H]1[SiH3]
product: O=CC([SiH3])(Br)CC#CF
barrier: 50.9 ± 2.1 kcal/mol
reaction energy: -22.4 ± 0.6 kcal/mol

reactant: FC#CC[C@@]1(Br)O[C@@H]1[SiH3]
product: O=C(CC#CF)C[SiH2]Br
barrier: 52.2 ± 0.7 kcal/mol
reaction energy: -64.6 ± 0.6 kcal/mol

reactant: FC#CC[C@@]1(Br)O[C@@H]1[SiH3]
product: OC([SiH3])/C(Br)=C\C#CF
barrier: 64.2 ± 0.6 kcal/mol
reaction energy: -10.3 ± 0.6 kcal/mol

reactant: FC#CC[C@@]1(Br)O[C@@H]1[SiH3]
product: OC(Br)(C=[SiH2])CC#CF
barrier: 65.7 ± 0.6 kcal/mol
reaction energy: 0.9 ± 0.6 kcal/mol